Calculated reaction energies (gas phase, electronic energies; products apart; closed-shell steps only; ±0.6 kcal/mol)

COC(=[C:1]=C=CCl)[O:2][CH2:3][NH2:4]>>COC([CH:1]=C=CCl)=[O:2].[CH2:3]=[NH:4]
broken O2-C3, N4-H5; formed C1-H5
ΔE = -11.1 kcal/mol

COC(=[C:1]=C=CCl)[O:2][CH2:3]N>>COC([C:1](=C=CCl)[CH2:3]N)=[O:2]
broken O2-C3; formed C1-C3
ΔE = -36.6 kcal/mol

CO[C:1](=C=[C:2]=CCl)[O:3][CH2:4]N>>CO[C:1]#C/[CH:2]=C/Cl.N[CH:4]=[O:3]
broken C1-O3, C4-H5; formed C2-H5
ΔE = -1.6 kcal/mol

NCO[C:3](=C=[C:4]=CCl)[O:2][CH3:1]>>NCO[C:3]#C/[CH:4]=C/Cl.[CH2:1]=[O:2]
broken C1-H5, O2-C3; formed C4-H5
ΔE = 17.0 kcal/mol

C[B:1]1C[S:4][CH2:3]C=[CH:2]1>>C[B-:1]12C[S+:4]1[CH:2]2C=[CH2:3]
broken C3-S4; formed B1-S4, C2-S4
ΔE = 9.5 kcal/mol

C1=C[B:2]([CH3:1])[CH2:4][S:3]C1>>C1=C[B-:2]2=[CH:4][S+:3]2C1.[CH4:1]
broken C1-B2, C4-H5; formed C1-H5, B2-S3
ΔE = 54.9 kcal/mol

CB1C[S:4][CH2:3][CH:2]=[CH:1]1>>CB1C[S:4][C@H:2]2[C@@H:1]1[CH2:3]2
broken C3-S4; formed C1-C3, C2-S4
ΔE = 7.3 kcal/mol

C[B:1]1CSC[CH:3]=[CH:2]1>>C[BH:1]CSC[C:3]#[CH:2]
broken B1-C2, C3-H4; formed B1-H4
ΔE = 45.1 kcal/mol